Computed reactions and their energies (gas phase, electronic energies; reactants and products apart; closed-shell steps only; machine-learned potential, ±2 kJ/mol)

O=[C:1]1[C@H:2]2C[C@:4]1(S)[CH2:3]2>>O=[C:1]=[C:4](S)C[CH:2]=[CH2:3]
broken C1–C2, C3–C4
ΔE = -62 kJ/mol

O=[C:1]1[C@@H:2]2C[C@@:3]1(S)[CH2:4]2>>O=[C:1]=[CH:2]C[C:3](S)=[CH2:4]
broken C1–C3, C2–C4
ΔE = -72 kJ/mol

O=C1[C@@H]2C[C@@:1]1([SH:2])[CH2:3]2>>O=C1C([CH3:3])C[C:1]1=[S:2]
broken C1–C3, S2–H4; formed C3–H4
ΔE = -81 kJ/mol

C[C:1]1([F:2])C=CBO[NH:3]1>>C[C:1]1=[N:3]OBC=C1.[FH:2]
broken C1–F2, N3–H4; formed F2–H4
ΔE = -10 kJ/mol

CC1(F)C=C[BH:1][O:2][NH:3]1>>CC(F)(/C=C\[BH2:1])[N:3]=[O:2]
broken B1–O2, N3–H4; formed B1–H4
ΔE = +287 kJ/mol

CC1(F)NO[BH:3][CH:2]=[CH:1]1>>C[C@]1(F)NO[B:3]2[C@H:1]1[CH2:2]2
broken B3–H4; formed C1–B3, C2–H4
ΔE = +169 kJ/mol

F[C:2]1([CH3:1])C=CBO[NH:3]1>>F[C:2]1=[N:3]OBC=C1.[CH4:1]
broken C1–C2, N3–H4; formed C1–H4
ΔE = +36 kJ/mol

[BH-]1=[C:2](C=[SH+:1])OC1>>B1CO[CH:2]1C=[S:1]
broken S1–H3; formed C2–H3
ΔE = +52 kJ/mol

[SH+]=[CH:1][C:2]1=[BH-:3][CH2:4][O:5]1>>S[CH:1]1[C:2](=[O:5])[CH2:4][BH:3]1
broken C2–B3, C4–O5; formed C1–B3, C2–C4
ΔE = -51 kJ/mol

C1O[C:3]([CH:2]=[SH+:1])=[BH-:4]1>>C1O[C:3][CH:2]2[SH+:1][BH-:4]12
broken C3–B4; formed S1–B4, C2–B4
ΔE = +93 kJ/mol

NO[C:4]1=C([CH2:3][O:2][CH3:1])CCC1>>NO[CH:4]1CCCC1=[CH2:3].[CH2:1]=[O:2]
broken C1–H5, O2–C3; formed C4–H5
ΔE = +50 kJ/mol

COCC1=[C:1](ON)C[CH2:2][CH2:3]1>>COCC([C:1]1(ON)C[CH2:2]1)=[CH2:3]
broken C2–C3; formed C1–C2
ΔE = +104 kJ/mol

COC[C:1]1=[C:2](ON)CC[CH2:3]1>>COC[C@H:1]1[C@@:2]2(ON)CC[C@@H:3]12
broken C3–H4; formed C1–H4, C2–C3
ΔE = +130 kJ/mol

CC(=[O:1])[CH:2](F)C#N>>C/C([OH:1])=[C:2](\F)C#N
broken C2–H3; formed O1–H3
ΔE = +15 kJ/mol

C[C:1](=O)[CH:2](F)C#[N:3]>>C[C:1](=O)[N:3]=C=[CH:2]F
broken C1–C2; formed C1–N3
ΔE = +111 kJ/mol

N#CC(F)C([CH3:1])=[O:2]>>N#CC(F)C(=[CH2:1])[OH:2]
broken C1–H3; formed O2–H3
ΔE = +42 kJ/mol

O=[C:2]([CH3:1])[CH:3](F)C#[N:4]>>F[CH:3]=C=[NH:4].O=[C:2]=[CH2:1]
broken C1–H5, C2–C3; formed N4–H5
ΔE = +233 kJ/mol

CC(=O)[CH:1](F)[C:2]#[N:3]>>CC(=O)[C:1]1(F)[CH:2]=[N:3]1
broken C1–H4; formed C1–N3, C2–H4
ΔE = +121 kJ/mol

CC(=[O:1])[CH:2](F)[C:3]#N>>C/C([O:1][C:3]#N)=[CH:2]\F
broken C2–C3; formed O1–C3
ΔE = +107 kJ/mol

C1NCC([OH:1])O1.C[SiH:2](C)C>>C[Si:2](C)(C)[O:1]C1CNCO1.[H:3][H:4]
broken O1–H3, Si2–H4; formed O1–Si2, H3–H4
ΔE = -88 kJ/mol

C[SiH:3](C)C.O[CH:1]1CNC[O:2]1>>C[Si:3](C)(C)[O:2]CNC[CH2:1]O
broken C1–O2, Si3–H4; formed C1–H4, O2–Si3
ΔE = -154 kJ/mol